Isomers, calculated energies in kcal/mol (gas phase, no zero-point energy; best shapes found; machine-learned potential, ±0.6 kcal/mol)

| isomer | energy |
|---|---|
| C=C(Cl)C(=N)OCN | 0.0 |
| NCOC1=NCC1Cl | 9.2 |
| NCOC1=C(Cl)CN1 | 23.5 |

| isomer | energy |
|---|---|
| CC1(C#N)C=CCCC1 | 0.0 |
| C=CCC(C)(C#N)C=C | 24.1 |
| C[C@@]12CCC=C[C@@H]1C2=N | 35.7 |
| C[C@@]12[C]N[C@@H](CC=C1)C2 | 40.5 |
| C=CC/C=C\C(C)=C=N | 47.3 |

| isomer | energy |
|---|---|
| CC/C(=C/O)[SiH](C)O | 0.0 |
| C[SiH2]OCC/C=C/O | 25.2 |
| C[SiH2][C@@H]1CCO[C@H]1O | 33.6 |
| C[SiH2]C(C=O)CCO | 39.2 |
| C[SiH2]/C(=C\O)CCO | 46.2 |

| isomer | energy |
|---|---|
| CS[C@@]12PC[C@@H]1OCC2=O | 0.0 |
| CS[C@@]12PC[C@@H]1OC=C2O | 8.2 |
| CSC1(C(=O)CO)C=CP1 | 10.8 |
| CSC1=PCC1OCC=O | 17.1 |